Computed reactions, easiest found (electronic energies, gas phase; reactants and products apart; closed-shell steps only; machine-learned potential)

NN1C[C@@H](S)[C@H](O)/C1=C/O

| product | barrier (kcal/mol) | reaction energy (kcal/mol) | kind |
|---|---|---|---|
| N.O=CC1=NC[C@@H](S)[C@@H]1O | 36 ± 1 | -15 ± 1 | loss of ammonia |

* * *

C=C(O)C(=C)NOC

| product | barrier (kcal/mol) | reaction energy (kcal/mol) | kind |
|---|---|---|---|
| C=C(O)C(C)=N.C=O | 32 ± 1 | -33 ± 1 | loss of formaldehyde |
| C=C([O-])/C(C)=[NH+]/OC | 39 ± 1 | +22 ± 1 | [1,4] hydrogen shift |
| CONC1=C(O)CC1 | 45 ± 1 | +9 ± 1 | ring closure (ring of 4) |
| C=C(O)/C(C)=N\OC | 51 ± 1 | -15 ± 1 | [1,3] hydrogen shift |

* * *

NNCN=C=C(O)O

| product | barrier (kcal/mol) | reaction energy (kcal/mol) | kind |
|---|---|---|---|
| C=NN.N#CC(O)O | 22 ± 1 | -20 ± 1 |  |
| NNC[NH+]=C=C([O-])O | 23 ± 1 | -14 ± 1 | [1,4] hydrogen shift |
| NNCN=C=C=O.O | 52 ± 1 | +19 ± 1 | loss of water |

* * *

CCN(CF)[C@@H](N)[C@H](C)Br

| product | barrier (kcal/mol) | reaction energy (kcal/mol) | kind |
|---|---|---|---|
| Br.C/C=C(\N)N(CC)CF | 55 ± 1 | +15 ± 1 | loss of hydrogen bromide |
| CC(Br)C=N.CCNCF | 57 ± 1 | +15 ± 1 |  |
| CCBr.CCN(C=N)CF | 74 ± 1 | +9 ± 1 |  |
| CC(Br)C=N.CC/N=C/F.[H][H] | 82 ± 1 | +47 ± 1 |  |

* * *

COCC1(O)CN1

| product | barrier (kcal/mol) | reaction energy (kcal/mol) | kind |
|---|---|---|---|
| COCC(=O)CN | 41 ± 1 | -18 ± 1 |  |
| [CH2-]/[NH+]=C(\O)COC | 56 ± 1 | +25 ± 1 | ring opening |
| CO.O=C1CNC1 | 60 ± 1 | +7 ± 1 | loss of methanol |
| C/N=C(/O)COC | 63 ± 1 | -17 ± 1 |  |
| CO/C=C(\O)CN | 64 ± 1 | -11 ± 1 |  |
| COCC1=NC1.O | 65 ± 1 | +24 ± 1 | loss of water |
| CNC(=O)COC | 74 ± 1 | -34 ± 1 |  |
| CO/C=C1\CN1.O | 85 ± 1 | +28 ± 1 | loss of water |

* * *

C/C(S)=C(/N)Cl.N#C[C@@H]1[C@H]2S[C@@H]12

| product | barrier (kcal/mol) | reaction energy (kcal/mol) | kind |
|---|---|---|---|
| CC(=S)[C@@](N)(Cl)C(=N)[C@H]1[C@@H]2S[C@@H]21 | 23 ± 1 | -4 ± 1 | addition |
| C[C@@](S)(C(=N)Cl)C(=N)[C@H]1[C@@H]2S[C@@H]21 | 33 ± 1 | -10 ± 1 | addition |

* * *

CCC1C=C(C)CCO1

| product | barrier (kcal/mol) | reaction energy (kcal/mol) | kind |
|---|---|---|---|
| C=C.CC1C=COCC1 | 64 ± 1 | +27 ± 1 | loss of ethylene |
| CC/C=C/C(C)CC=O | 70 ± 1 | +6 ± 1 |  |
| C=C/C(C)=C\C(O)CC | 75 ± 1 | +11 ± 1 |  |
| C[C@@H]1[C@H]2OCC[C@H](C)[C@@H]12 | 85 ± 1 | +14 ± 1 |  |

* * *

N=C1N[C@@H]2C[C@H]12

| product | barrier (kcal/mol) | reaction energy (kcal/mol) | kind |
|---|---|---|---|
| [NH-]C1=CCC=[NH+]1 | 27 ± 2 | +5 ± 1 | ring opening |
| NC1=N[C@@H]2C[C@H]12 | 64 ± 1 | +6 ± 1 | [1,3] hydrogen shift |
| C1=CC1.N=C=N | 70 ± 1 | +35 ± 1 | retro-[2+2] cycloaddition |
| N=C1[NH2+][C@@H]2[CH-][C@H]12 | 73 ± 1 | +67 ± 1 | hydrogen shift |
| N#CNC1CC1 | 84 ± 1 | -13 ± 1 |  |
| N=C1CCC=N1 | 102 ± 1 | -36 ± 1 |  |